Calculated barriers (gas phase, electronic energies; relative to separate molecules)

CC(=N)CN=O.N=CNC#CO
- CC(N)(CN=O)C(=C=O)NC=N: activation energy -27 ± 4 kJ/mol
C=C1C[C@H]2O[C@]1(CCl)[C@@H]2C
- C=C(C/C=C/C)C(=O)CCl: activation energy 215 ± 3 kJ/mol
- C=C1C=C[C@@H](C)[C@]1(O)CCl: activation energy 290 ± 3 kJ/mol
C=C=C1COS1.F[C@]1(Cl)C[C@@H]1S
- F[C@]1(Cl)C[C@@H]1SC/C=C1\COS1: activation energy 110 ± 9 kJ/mol